Computed reactions, easiest found (gas phase, no zero-point energy; products apart; ±0.6 kcal/mol)

C[C@H](O)[C@](C)(O)OP

| product | reaction energy (kcal/mol) | barrier (kcal/mol) |
|---|---|---|
| CC(=O)C(C)O.OP | 11 | 47 |
| C.CC(O)C(=O)OP | 2 | 84 |